Calculated reaction path (gas phase, no zero-point energy; ±2 kJ/mol)

CC(=N)SC(C)(O)CN → CC(=N)NCC(C)(O)S

Reactant (Å):
C 0.83 3.05 -0.34
C 0.12 1.72 -0.37
N -1.14 1.55 -0.47
S 1.26 0.40 -0.21
C 0.26 -1.16 -0.20
C -0.48 -1.34 -1.51
O 1.23 -2.17 -0.02
C -0.67 -1.25 0.99
N 0.05 -1.12 2.24
H 0.14 3.84 -0.62
H 1.21 3.24 0.66
H 1.67 3.06 -1.03
H -1.60 2.46 -0.54
H -0.99 -2.31 -1.49
H 0.23 -1.33 -2.34
H -1.20 -0.55 -1.65
H 1.75 -2.25 -0.83
H -1.20 -2.21 0.88
H -1.40 -0.45 0.91
H 0.69 -1.90 2.35
H -0.59 -1.15 3.02

Transition state (Å), 137 kJ/mol above it:
C 1.03 2.31 0.90
C -0.01 1.45 0.22
N -1.18 1.89 -0.16
S 0.98 0.33 -1.13
C 0.18 -1.23 -0.68
C -0.40 -1.94 -1.89
O 1.08 -2.10 0.03
C -0.90 -0.89 0.34
N -0.28 0.11 1.22
H 0.54 2.91 1.68
H 1.84 1.73 1.33
H 1.45 2.99 0.17
H -1.23 2.89 -0.01
H -0.89 -2.87 -1.58
H 0.39 -2.19 -2.59
H -1.12 -1.30 -2.39
H 1.95 -1.98 -0.36
H -1.18 -1.78 0.89
H -1.75 -0.40 -0.12
H 0.57 -0.27 1.63
H -0.92 0.45 1.93

Product (Å), at -40 kJ/mol:
C -0.20 2.62 1.77
C -0.73 1.74 0.67
N -1.73 2.00 -0.09
S 1.97 -0.69 -1.66
C 0.59 -1.44 -0.73
C 0.05 -2.57 -1.57
O 1.03 -1.91 0.54
C -0.50 -0.42 -0.42
N -0.00 0.60 0.47
H -0.08 2.05 2.69
H 0.77 3.02 1.49
H -0.88 3.45 1.96
H -2.12 2.91 0.15
H -0.72 -3.09 -1.02
H 0.84 -3.29 -1.81
H -0.36 -2.20 -2.51
H 1.85 -2.39 0.41
H -1.34 -0.97 0.03
H -0.85 0.05 -1.33
H 2.05 0.41 -0.90
H 0.50 0.24 1.27

Bond lengths, start to saddle to product (Å; atoms in order): C2–S4 1.76, 2.01, 4.32; N9–H20 1.01, 1.02, 2.47; C2–N9 3.87, 1.69, 1.38; S4–H20 3.49, 2.85, 1.34


CN(N)CC(N)(N)N → CN(N)CC(=N)N.N (loss of ammonia)

Reactant (Å):
C -1.24 0.37 2.16
N -0.79 -0.24 0.92
N -0.26 -1.54 1.15
C 0.22 0.58 0.27
C 0.48 0.23 -1.20
N 1.31 1.29 -1.74
N 1.24 -1.00 -1.41
N -0.82 0.16 -1.85
H -1.66 1.35 1.96
H -0.41 0.48 2.88
H -2.01 -0.25 2.61
H -1.04 -2.15 1.38
H 0.35 -1.52 1.97
H 1.18 0.54 0.81
H -0.14 1.61 0.31
H 1.64 0.99 -2.65
H 0.74 2.11 -1.88
H 2.18 -0.85 -1.08
H 0.84 -1.73 -0.84
H -1.46 -0.36 -1.27
H -0.71 -0.34 -2.73

Transition state (Å), 234 kJ/mol above it:
C -1.28 0.33 2.18
N -0.84 -0.22 0.90
N -0.28 -1.52 1.08
C 0.16 0.64 0.29
C 0.39 0.36 -1.20
N 1.38 1.31 -1.69
N 1.07 -1.03 -1.42
N -0.72 0.17 -2.05
H -1.71 1.32 2.02
H -0.45 0.41 2.90
H -2.05 -0.32 2.60
H -1.06 -2.17 1.16
H 0.23 -1.56 1.96
H 1.11 0.61 0.83
H -0.23 1.66 0.34
H 1.30 1.28 -2.70
H 1.05 2.24 -1.45
H 2.06 -1.01 -1.61
H 0.83 -1.64 -0.65
H -1.53 -0.08 -1.49
H 0.20 -1.02 -2.22

Product (Å), at 12 kJ/mol:
C -1.13 0.56 2.28
N -1.03 0.02 0.93
N -0.51 -1.31 0.94
C -0.16 0.83 0.11
C -0.42 0.63 -1.37
N 0.59 1.14 -2.18
N 2.21 -1.46 -0.88
N -1.41 0.03 -1.89
H -1.55 1.56 2.25
H -0.15 0.60 2.79
H -1.80 -0.08 2.86
H -1.24 -1.92 1.27
H 0.26 -1.37 1.61
H 0.90 0.65 0.32
H -0.37 1.88 0.33
H 0.32 1.24 -3.14
H 1.08 1.94 -1.81
H 2.71 -2.22 -1.31
H 1.31 -1.83 -0.59
H -1.99 -0.33 -1.14
H 2.00 -0.79 -1.60

Changing bonds at start, saddle and product (Å; atoms numbered as listed): C5–N7 1.46, 1.56, 3.39; N8–H21 1.01, 1.52, 3.52; N7–H21 2.44, 1.18, 1.01


CCBr.[CH2-]C#N → C=C.CC#N.[Br-] (loss of bromide)

Reactant (Å):
C 0.71 -1.14 0.98
Br 1.89 -2.04 2.30
C 0.98 0.33 0.93
H -0.30 -1.38 1.29
H 0.92 -1.64 0.05
H 2.03 0.53 0.69
H 0.35 0.78 0.16
H 0.76 0.81 1.89
C -1.29 1.33 -1.82
C -1.66 0.14 -1.20
N -1.90 -0.85 -0.61
H -1.91 2.19 -1.64
H -0.86 1.25 -2.81

Transition state (Å), 61 kJ/mol above it:
C 0.88 -1.02 0.88
Br 2.44 -1.78 2.34
C 0.90 0.39 0.65
H 0.03 -1.42 1.42
H 1.20 -1.66 0.07
H 1.80 0.76 0.18
H -0.04 0.65 -0.25
H 0.61 0.99 1.51
C -1.11 1.08 -1.27
C -2.07 0.04 -1.14
N -2.78 -0.87 -0.94
H -1.51 2.05 -0.98
H -0.65 1.10 -2.25

Product (Å), at -157 kJ/mol:
C 0.70 1.33 1.61
Br 2.75 -1.45 0.05
C 0.28 2.20 0.70
H 0.37 1.40 2.64
H 1.38 0.52 1.34
H 0.61 2.13 -0.33
H -0.52 -2.16 -0.08
H -0.41 3.00 0.94
C -0.57 -1.44 -0.89
C -1.84 -1.56 -1.60
N -2.85 -1.65 -2.17
H -0.47 -0.44 -0.46
H 0.28 -1.61 -1.54

Bond lengths, start to saddle to product (Å; atoms in order): C1–Br2 1.99, 2.27, 3.78; C3–H7 1.09, 1.33, 4.50; H7–C9 2.63, 1.54, 1.09